Loss of formaldehyde, calculated (gas phase, electronic energies; products apart; closed-shell steps only; machine-learned potential)

(barrier, reaction energy; kcal/mol)
O=C(CS)OCBr | C=O.O=C(Br)CS | 41.7 ± 0.5 | 23.8 ± 0.5
O=C(CCO)OCBr | C=C(O)OCBr.C=O | 49.7 ± 0.6 | 46.7 ± 0.6
COC(=O)CC(=O)OCF | C=O.COC(=O)CC(=O)F | 57.5 ± 0.7 | 19.6 ± 0.7
COCc1ccc(CN)o1 | C=C1CC=C(CN)O1.C=O | 57.7 ± 0.7 | 23.1 ± 0.7
O=C(O)CC(=O)OCS | C=O.O=C(O)CC(=O)S | 58.2 ± 0.7 | 25.5 ± 0.6
C/C=C(CO)/C(C)=C(/C)N | C=O.CC=C=C(C)C(C)N | 61.0 ± 0.7 | 36.2 ± 0.7
C[BH2-]/[O+]=C\COC | C=C[OH+][BH2-]C.C=O | 64.4 ± 0.5 | 19.5 ± 0.5
COC(=O)COC(=O)CC(C)(C)C | C=O.CC(C)(C)CC1OCC(=O)O1 | 78.3 ± 0.5 | 34.0 ± 0.5
CCN1OCCC1(C)C | C=C(C)N(C)CC.C=O | 78.5 ± 0.6 | 3.3 ± 0.6
CC(C)(C)c1ccc(CO)o1 | C=O.CC(C)(C)c1ccco1 | 80.1 ± 0.4 | 21.2 ± 0.4
COCOC(=O)COOC | C=O.COOCC(=O)OC | 81.2 ± 0.4 | 13.0 ± 0.4
OCCc1ccc(-c2ccco2)o1 | C=O.Cc1ccc(-c2ccco2)o1 | 93.6 ± 0.5 | 18.9 ± 0.5
C[SiH2]N(C)C(C)(C)CO | C=O.C[SiH2]N(C)C(C)C | 93.6 ± 0.6 | 21.0 ± 0.6
CCCOC(=O)CP(=O)(OC)OC | C=O.CCCOC(=O)C[PH](=O)OC | 103.5 ± 0.9 | 47.0 ± 0.9
COC(=O)CC(=O)OCF | C=O.O=C(C[C]O)OCF | 107.5 ± 0.7 | 84.8 ± 0.7